Isomers, calculated energies in kcal/mol (electronic energies, gas phase; best shapes found; ±0.7 kcal/mol)

C=C(C)[C@]1(OC)S[C@H]1C < COC(C(C)=S)=C(C)C < C=C(S)C(OC)=C(C)C < C=C(C)/C(OC)=C(/C)S
0.0, 0.8, 3.4, 4.5

---

C/C=C/C=C(\C#CCl)C=N < CC1C=CC(C=N)=C=C1Cl < C[C@H]1C#CC(C=N)=C[C@@H]1Cl
0.0, 4.2, 18.6

---

C[C@H]1CCN[C@@]1(C)N(C)N < CCCC/N=C(/C)N(C)N < C=C(NCCCC)N(C)N
0.0, 6.9, 11.2

---

C=C/C(=N\CC)OC(C)C < C/C=N/C(=C\C)OC(C)C < C/C=N\C(=C/C)OC(C)C < C=N/C(=C\CC)OC(C)C
0.0, 2.9, 7.3, 10.3